Loss of carbon dioxide, calculated barrier and reaction energy (electronic energies, gas phase; products apart; closed-shell steps only; from a machine-learned potential)

barrier, reaction energy in kJ/mol
- C=CCOC(=O)CC(=O)O → C=CCOC(=C)O.O=C=O: 141 ± 2, +76 ± 2
- C=CC(OC(=O)CF)C(=O)O → C/C=C/OC(=O)CF.O=C=O: 180 ± 3, -40 ± 3
- C=C(/C=C/c1ccc(C(F)(F)F)cc1)C(=O)O → C=C=CCc1ccc(C(F)(F)F)cc1.O=C=O: 252 ± 5, +52 ± 5
- C=CC(OC(=O)CC(=O)O)C(C)C → C=CC(OC(C)=O)C(C)C.O=C=O: 314 ± 2, -31 ± 2
- C=CC(OC(C)=O)OC(=O)CCC(=O)O → C=CC(OC(C)=O)OC(=O)CC.O=C=O: 318 ± 3, -19 ± 3
- C=C(/C=C/c1ccc(N)cc1)CC(=O)O → C=C(C)/C=C/c1ccc(N)cc1.O=C=O: 325 ± 4, -26 ± 4
- C=CC(OC(=O)CCC(=O)O)c1cccs1 → C=CC(OC(=O)CC)c1cccs1.O=C=O: 326 ± 5, -15 ± 5
- C#CCC(C=C)OC(=O)CCC(=O)O → C#CCC(C=C)OC(=O)CC.O=C=O: 329 ± 2, -15 ± 2
- C=CC(Br)OC(=O)CCC(=O)O → C=CC(Br)OC(=O)CC.O=C=O: 341 ± 4, -22 ± 4
- C=CC(OC(=O)CNC(C)=O)C(=O)O → C=CCOC(=O)CNC(C)=O.O=C=O: 347 ± 4, -29 ± 4